Calculated reactions and barriers (electronic energies, gas phase; products apart; closed-shell steps only; from a machine-learned potential)

N#CC1=N[CH:1]([F:2])C[NH:3]1>>N#CC1=[N:3]C[CH:1]=N1.[FH:2]
broken C1–F2, N3–H4; formed F2–H4
ΔE 10.1 ± 0.6 kcal/mol   barrier 61.1 ± 0.6 kcal/mol

N#CC1=N[CH:1](F)C[NH:2]1>>N#C[C-]1N=[C:1](F)C[NH2+:2]1
broken C1–H3; formed N2–H3
ΔE 49.4 ± 0.6 kcal/mol   barrier 72.5 ± 0.6 kcal/mol

N#CC1=N[CH:1](F)[CH2:2]N1>>N#C[C-](/N=[CH:1]\F)[NH+]=[CH2:2]
broken C1–C2
ΔE 36.0 ± 0.6 kcal/mol   barrier 80.1 ± 2.1 kcal/mol

N#CC1=N[CH:1](F)[CH2:2][NH:3]1>>N#CC(/N=[C:1](/F)[CH3:2])=[NH:3]
broken C1–H4, C2–N3; formed C2–H4
ΔE 5.0 ± 0.6 kcal/mol   barrier 80.9 ± 0.6 kcal/mol

FC1C[NH:2]C(C#[N:1])=N1>>FC1C[N-:2]C(C#[NH+:1])=N1
broken N2–H3; formed N1–H3
ΔE 59.7 ± 0.6 kcal/mol   barrier 94.2 ± 0.6 kcal/mol